Computed reactions and their energies (gas phase, electronic energies; reactants and products apart; closed-shell steps only)

Reactant: O=Cc1cncs1
Product: O/C=C1\[C]N=CS1
Reaction energy: +62 ± 1 kcal/mol

Reactant: O=Cc1cncs1
Product: O=CC1[C]N=CS1
Reaction energy: +75 ± 2 kcal/mol

Reactant: O=Cc1cncs1
Product: O=c1ccncs1
Reaction energy: +3 ± 1 kcal/mol

Reactant: O=Cc1cncs1
Product: O=C=C1CN=CS1
Reaction energy: +25 ± 1 kcal/mol

Reactant: O=Cc1cncs1
Product: O=C=C1C=NCS1
Reaction energy: +24 ± 1 kcal/mol

Reactant: O=Cc1cncs1
Product: O=C[C@@]12C=N[C@@H]1S2
Reaction energy: +61 ± 1 kcal/mol

Reactant: O=Cc1cncs1
Product: O=CC=C=NC=S
Reaction energy: +43 ± 1 kcal/mol

Reactant: CCC(N)(O)C(=S)Cl
Product: CCC(=O)C(=S)Cl.N
Reaction energy: +11 ± 1 kcal/mol

Reactant: CCC(N)(O)C(=S)Cl
Product: CCC(N)=O.S[C]Cl
Reaction energy: +44 ± 1 kcal/mol

Reactant: CCC(N)(O)C(=S)Cl
Product: C=C.N/C(O)=C(\S)Cl
Reaction energy: +25 ± 1 kcal/mol

Reactant: CCC(N)(O)C(=S)Cl
Product: CCC(N)=O.S=CCl
Reaction energy: +1 ± 1 kcal/mol

Reactant: CCC(N)(O)C(=S)Cl
Product: CCC(=N)C(=S)Cl.O
Reaction energy: +13 ± 1 kcal/mol

Reactant: C/C(F)=C(\F)CN
Product: C=C(F)C(C)(N)F
Reaction energy: -10 ± 1 kcal/mol

Reactant: C/C(F)=C(\F)CN
Product: C=C=C(F)CN.F
Reaction energy: +28 ± 1 kcal/mol

Reactant: C/C(F)=C(\F)CN
Product: CC(F)=C=CN.F
Reaction energy: +21 ± 1 kcal/mol

Reactant: C/C(F)=C(\F)CN
Product: C[C@@H](F)[C@]1(F)CN1
Reaction energy: +6 ± 1 kcal/mol

Reactant: C/C(F)=C(\F)CN
Product: C/C(F)=C\F.C=N
Reaction energy: +26 ± 1 kcal/mol

Reactant: C/C(F)=C(\F)CN
Product: CC1=C(F)C1N.F
Reaction energy: +45 ± 1 kcal/mol

Reactant: COC(P)(SC)B(C)O
Product: CO.CSC(=P)B(C)O
Reaction energy: +9 ± 1 kcal/mol

Reactant: COC(P)(SC)B(C)O
Product: CBO.COC(=P)SC
Reaction energy: +27 ± 1 kcal/mol

Reactant: COC(P)(SC)B(C)O
Product: COC(=P)B(C)O.CS
Reaction energy: +20 ± 1 kcal/mol

Reactant: COC(P)(SC)B(C)O
Product: COC(P)SCB(C)O
Reaction energy: 0 ± 1 kcal/mol

Reactant: N=CNC(F)Cl.NC1=CN1S
Product: N/C(C/N=C/NC(F)Cl)=N\S
Reaction energy: -83 ± 1 kcal/mol

Reactant: C#CC(=C)C=C.CCC(S)CO
Product: C=CC(C)=C=CSC(CC)CO
Reaction energy: -25 ± 1 kcal/mol

Reactant: CC1(O)CNCN=C1F
Product: F.[C-]#[N+]CNCC(C)=O
Reaction energy: +26 ± 1 kcal/mol

Reactant: CC1(O)CNCN=C1F
Product: C=C1CNCN=C1F.O
Reaction energy: +16 ± 1 kcal/mol

Reactant: CC1(O)CNCN=C1F
Product: C[C@@]12CNCN[C@]1(F)O2
Reaction energy: +13 ± 1 kcal/mol

Reactant: CC1(O)CNCN=C1F
Product: CC1=CNCN=C1F.O
Reaction energy: +7 ± 1 kcal/mol

Reactant: CC1(O)CNCN=C1F
Product: CC1=C(F)N=CNC1.O
Reaction energy: +7 ± 1 kcal/mol

Reactant: CC1(O)CNCN=C1F
Product: CC(=O)CNC/N=C/F
Reaction energy: +13 ± 1 kcal/mol

Reactant: CC1(O)CNCN=C1F
Product: CNC/N=C(/F)C(C)=O
Reaction energy: +15 ± 1 kcal/mol

Reactant: CC1(O)CNCN=C1F
Product: C=N[C@@H](F)[C@@](C)(O)C=N
Reaction energy: +16 ± 1 kcal/mol

Reactant: C#CC1OC(C)=C(N)O1
Product: CC1(C(N)=O)C=C=CO1
Reaction energy: +1 ± 1 kcal/mol

Reactant: C#CCN(C)P.CCCC(=S)S
Product: CCCC(=S)S/C=C/CN(C)P
Reaction energy: -39 ± 1 kcal/mol

Reactant: C#CCN(C)P.CCCC(=S)S
Product: C=C(CN(C)P)S/C(S)=C/CC
Reaction energy: -31 ± 1 kcal/mol

Reactant: C#CCN(C)P.CCCC(=S)S
Product: C#CCN(C)PS.CCCC=S
Reaction energy: -10 ± 1 kcal/mol

Reactant: C#CCN(C)P.CCCC(=S)S
Product: C#CCN(C)PC(=S)S.CCC
Reaction energy: -7 ± 1 kcal/mol

Reactant: C#CCN(C)P.CCCC(=S)S
Product: C=C(CN(C)P)C(C)CC(=S)S
Reaction energy: -38 ± 1 kcal/mol

Reactant: FC(=S)C1(Cl)CO1
Product: O=C1CSC1(F)Cl
Reaction energy: -23 ± 1 kcal/mol

Reactant: FC(=S)C1(Cl)CO1
Product: FC1=C(Cl)OCS1
Reaction energy: -7 ± 1 kcal/mol

Reactant: FC(=S)C1(Cl)CO1
Product: O=C(CCl)C(F)=S
Reaction energy: -23 ± 1 kcal/mol

Reactant: FC(=S)C1(Cl)CO1
Product: F[C@@]1(Cl)S[C@]12CO2
Reaction energy: +14 ± 1 kcal/mol

Reactant: FC(=S)C1(Cl)CO1
Product: F[C@@]12OC[C@]1(Cl)S2
Reaction energy: +7 ± 1 kcal/mol

Reactant: C/C(N)=C(/OCN)C(N)=O
Product: CC(=[NH2+])C(OCN)C(=N)[O-]
Reaction energy: +30 ± 1 kcal/mol

Reactant: C/C(N)=C(/OCN)C(N)=O
Product: C/C(N)=C\C(N)=O.NC=O
Reaction energy: -10 ± 1 kcal/mol

Reactant: N#CCCC(=N)N
Product: N#CCC=C(N)N
Reaction energy: +9 ± 1 kcal/mol

Reactant: N#CCCC(=N)N
Product: N.N#CCCC#N
Reaction energy: +12 ± 1 kcal/mol

Reactant: N#CCCC(=N)N
Product: N=C1CCC(=N)N1
Reaction energy: -6 ± 1 kcal/mol